Calculated reactions, lowest barriers found (electronic energies, gas phase; relative to the pair in contact; ±0.9 kcal/mol)

**C=CC1=CC(=O)NC1=O.C=[N+]([O-])[O-]**
  C=CC1(C[N+](=O)[O-])C=C([O-])NC1=O   energy change -8.6 kcal/mol; Ea = 9.3 kcal/mol  (addition)
  C=[N+]([O-])OC/C=C1\C=C([O-])NC1=O   energy change +1.5 kcal/mol; Ea = 10.8 kcal/mol  (addition)
  C=[N+]([O-])OC/C=C1/C=C([O-])NC1=O   energy change +2.2 kcal/mol; Ea = 14.3 kcal/mol  (addition)